Easiest reactions found, calculated (gas phase, electronic energies; products apart, ions in contact; closed-shell steps only; from a machine-learned potential)

product, barrier, reaction energy (kcal/mol)

**F[C@H]1C[C@@]12OCS/C2=C/Br**
F[C@@H]1CC2=C(SCO2)[C@@H]1Br	43.9 ± 2.1	-29.5 ± 0.7
C/C(F)=C1/OCS/C1=C/Br	61.6 ± 0.7	-11.8 ± 0.7
Br/C=C1/SCOC12C=C2.F	76.0 ± 0.7	28.3 ± 0.7
O=CS/C(CBr)=C1\CC1F	78.6 ± 0.7	0.4 ± 0.7
OCS/C(=C/Br)C1=CC1F	81.8 ± 0.7	20.3 ± 0.7

---

**C=C(C)[C@H](F)[C@@](O)(F)OC**
C=C(C)C(F)C(=O)OC.F	33.8 ± 0.7	0.7 ± 0.7
C=C(C)C(F)C(=O)F.CO	45.8 ± 0.7	12.0 ± 0.7
C=C(C)/C(F)=C(/O)OC.F	50.8 ± 0.7	24.6 ± 0.7

---

**C/C=N\C(C)O/C(C)=C/Cl**
C/C=N/[C@H](C)[C@H](Cl)C(C)=O	24.0 ± 0.7	-21.3 ± 0.7
C/C=N\C(C)O.C=C=CCl	82.9 ± 0.7	33.6 ± 0.7

---

**C=C/N=C1\CNOC1(O)OC**
C=C/N=C(\C[NH2+][O-])C(=O)OC	29.1 ± 0.8	13.8 ± 0.8
C=C/N=C(\CNO)C(=O)OC	43.4 ± 0.8	-3.9 ± 0.8
C=C/N=C1\CNOC1=O.CO	44.5 ± 0.8	9.4 ± 0.8
CO[C@]1(O)ONC[C@@]12CC=N2	49.8 ± 0.8	6.0 ± 0.8
C/C=N/C1=CNOC1(O)OC	66.0 ± 0.8	-3.4 ± 0.8
C=C/N=C(\C=[NH2+])C(=O)OC.[OH-]	76.9 ± 0.8	16.6 ± 0.8
C=C=NC1=C(O)ONC1.CO	88.3 ± 0.8	33.1 ± 0.8

---

**N/C=C(\F)CO**
N[C]C(F)CO	58.1 ± 0.4	27.6 ± 0.4
C=C(F)C(N)O	58.3 ± 0.4	-2.6 ± 0.4
C=O.N/C=C\F	69.5 ± 0.4	21.8 ± 0.4
F.NC=C=CO	71.1 ± 0.4	24.5 ± 0.4
C=C(F)C=N.O	71.2 ± 0.4	8.0 ± 0.4
NC/C(F)=C/O	72.5 ± 0.4	0.8 ± 0.4
NCC1(F)CO1	76.8 ± 0.4	8.3 ± 0.4

---

**C[BH2-][SH+]CC(F)F**
CBSCC(F)F.[H][H]	21.6 ± 0.5	-7.6 ± 0.5
BSCC(F)F.C	27.6 ± 0.5	-12.3 ± 0.5
C[BH2-][SH+]/C=C\F.F	70.3 ± 0.5	22.9 ± 0.5
CBS.CC(F)F	70.8 ± 0.6	-25.2 ± 0.5

---

**C=C(C)[C@H]1C[C@](C)(O)C(=O)O1**
CC1=CCC(C)(O)C(=O)OC1	47.7 ± 0.4	7.6 ± 0.4
C=C(C)C(O)CC(C)=O.[C-]#[O+]	59.2 ± 0.4	17.8 ± 0.5
C=C1CC(C(=C)C)OC1=O.O	70.8 ± 0.4	15.2 ± 0.4
C=C(C)/C=C/C(C)(O)C(=O)O	71.0 ± 2.0	5.7 ± 0.4
C=C(C)C(=O)CC(C)(O)C=O	75.5 ± 0.4	13.0 ± 0.5
C=C(C)C(CC(C)=O)OC=O	90.5 ± 0.5	8.3 ± 0.4
CC1(C)C[C@]2(O)C[C@H]1OC2=O	93.5 ± 0.5	-11.7 ± 0.5

---

**CCN1S[C@H](N)C[C@H]1C**
CCN(S)C(C)CC=N	53.2 ± 0.6	14.7 ± 0.6
CCN1C(C)C[S+]1[CH-]N	84.4 ± 2.1	52.1 ± 0.6